Computed reactant, transition state and product (gas phase, no zero-point energy; from a machine-learned potential, ±2 kJ/mol)

OCC/C=C(/O)CO → C=CC(O)CO.C=O (loss of formaldehyde)

18
reactant, positions in Å
O 0.392 0.641 -2.084
C -0.201 -0.642 -2.168
C -0.862 -1.042 -0.853
C 0.147 -1.161 0.249
C 0.408 -0.231 1.171
O 1.343 -0.465 2.135
C -0.300 1.084 1.325
O 0.701 2.032 1.702
H 1.025 0.612 -1.361
H -0.942 -0.579 -2.963
H 0.543 -1.392 -2.455
H -1.369 -1.999 -0.989
H -1.631 -0.307 -0.618
H 0.737 -2.068 0.295
H 1.589 0.394 2.496
H -0.781 1.376 0.394
H -1.051 0.999 2.116
H 0.271 2.840 1.982

18
transition state, 219 kJ/mol above the reactant
O 0.830 0.468 -1.688
C 0.151 -0.521 -2.136
C -1.013 -1.220 -0.720
C -0.086 -1.242 0.311
C 0.481 -0.050 0.822
O 1.516 -0.256 1.736
C -0.401 1.115 1.213
O 0.480 2.214 1.408
H 0.896 0.293 -0.322
H -0.710 -0.298 -2.768
H 0.679 -1.442 -2.399
H -1.360 -2.165 -1.118
H -1.739 -0.419 -0.756
H 0.492 -2.144 0.481
H 1.862 0.616 1.948
H -1.122 1.326 0.424
H -0.925 0.876 2.142
H -0.011 2.940 1.797

18
product, 94 kJ/mol relative to the reactant
O 0.102 1.108 -2.347
C 0.011 -0.034 -2.718
C -1.324 -1.362 -0.131
C -0.084 -1.362 0.358
C 0.694 -0.161 0.794
O 1.370 -0.526 1.988
C -0.144 1.076 1.025
O 0.760 2.060 1.515
H 1.432 0.085 0.020
H -0.942 -0.454 -3.074
H 0.877 -0.713 -2.722
H -1.801 -2.285 -0.427
H -1.901 -0.454 -0.243
H 0.450 -2.298 0.469
H 1.764 0.283 2.328
H -0.599 1.401 0.088
H -0.921 0.859 1.763
H 0.276 2.868 1.688

Bond lengths, start to saddle to product (Å; atoms in order): O1-H9 0.96, 1.38, 2.90; C2-C3 1.52, 1.96, 3.20; C5-H9 2.74, 1.26, 1.10


C=NC1=COCC12CN2 → C1N=C2[C@H]1OC[C@]21CN1 (ring closure (ring of 4))

17
reactant, positions in Å
C -0.230 2.526 1.204
N 0.463 1.527 0.823
C -0.088 0.629 -0.088
C -0.822 0.853 -1.189
O -1.056 -0.252 -1.949
C -0.554 -1.384 -1.201
C 0.308 -0.800 -0.103
C 0.785 -1.532 1.080
N 1.722 -1.178 -0.007
H 0.225 3.250 1.868
H -1.264 2.679 0.893
H -1.187 1.783 -1.597
H 0.004 -2.025 -1.878
H -1.414 -1.916 -0.794
H 0.581 -2.591 1.169
H 0.855 -0.982 2.008
H 2.250 -0.358 0.277

17
transition state, 184 kJ/mol above the reactant
C -0.900 2.236 0.811
N 0.270 1.558 1.178
C 0.251 0.697 0.182
C -0.537 1.177 -0.894
O -1.059 0.132 -1.618
C -0.663 -1.096 -0.947
C 0.492 -0.745 -0.017
C 1.100 -1.661 0.957
N 1.821 -1.316 -0.285
H -0.948 3.317 0.926
H -1.826 1.708 0.996
H -0.262 2.037 -1.486
H -0.368 -1.809 -1.711
H -1.520 -1.472 -0.385
H 0.760 -2.686 1.003
H 1.441 -1.232 1.888
H 2.527 -0.618 -0.079

17
product, 102 kJ/mol relative to the reactant
C -0.946 2.209 0.446
N 0.092 1.487 1.279
C 0.311 0.701 0.276
C -0.635 1.238 -0.727
O -1.472 0.110 -0.945
C -0.587 -1.034 -0.940
C 0.547 -0.737 0.062
C 1.065 -1.660 1.082
N 1.845 -1.385 -0.142
H -0.747 3.266 0.283
H -1.931 2.056 0.880
H -0.282 1.680 -1.660
H -0.153 -1.179 -1.932
H -1.181 -1.900 -0.669
H 0.662 -2.661 1.138
H 1.401 -1.229 2.015
H 2.590 -0.732 0.073

Changing bonds at start, saddle and product (Å; atoms numbered as listed): C1-C4 2.98, 2.04, 1.55


Cl[C@]12CC[C@H]1CON2 → C1CC2CON=C12.Cl (loss of hydrogen chloride)

16
reactant, positions in Å
Cl 0.069 0.219 2.587
C 0.314 -0.073 0.834
C 1.354 0.797 0.120
C 0.342 0.957 -1.041
C -0.786 0.402 -0.129
C -1.498 -0.891 -0.527
O -0.982 -1.876 0.363
N 0.406 -1.470 0.486
H 1.518 1.727 0.658
H 2.304 0.313 -0.092
H 0.202 1.969 -1.408
H 0.551 0.291 -1.875
H -1.432 1.166 0.290
H -2.574 -0.872 -0.374
H -1.270 -1.164 -1.560
H 0.741 -2.022 1.267

16
transition state, 150 kJ/mol above the reactant
Cl 1.398 -0.222 2.988
C 0.243 -0.101 0.612
C 1.261 0.862 0.106
C 0.291 1.009 -1.118
C -0.869 0.390 -0.261
C -1.573 -0.908 -0.628
O -1.096 -1.878 0.351
N 0.146 -1.378 0.749
H 1.272 1.753 0.725
H 2.265 0.476 -0.019
H 0.122 2.020 -1.474
H 0.564 0.351 -1.940
H -1.493 1.148 0.205
H -2.651 -0.879 -0.512
H -1.302 -1.262 -1.623
H 0.681 -1.910 1.436

16
product, 47 kJ/mol relative to the reactant
Cl 2.546 -2.274 2.357
C -0.045 0.159 0.664
C 1.012 1.124 0.216
C 0.215 1.107 -1.137
C -1.032 0.507 -0.403
C -1.600 -0.875 -0.663
O -1.264 -1.624 0.541
N -0.071 -1.048 1.066
H 0.934 2.091 0.706
H 2.037 0.769 0.228
H 0.067 2.070 -1.616
H 0.640 0.392 -1.839
H -1.764 1.265 -0.130
H -2.680 -0.913 -0.759
H -1.125 -1.365 -1.516
H 1.388 -1.914 1.884

Bond lengths, start to saddle to product (Å; atoms in order): Cl1-C2 1.79, 2.64, 3.94; N8-H16 1.01, 1.02, 1.88; Cl1-H16 2.69, 2.40, 1.30